Computed barriers for different R in [R]C(=O)CC=O ([1,3] shift of a group) (electronic energies, gas phase; closed-shell steps only; lowest routes found)

R = fluoro: O=CCC(=O)F → C=COC(=O)F

R,barrier / kcal/mol,reaction energy / kcal/mol
difluoromethyl,49.2 ± 0.6,+2.0 ± 0.6
trifluoromethyl,49.7 ± 0.6,+1.2 ± 0.6
methyl,51.0 ± 0.3,-1.7 ± 0.3
ethyl,55.4 ± 0.3,-1.4 ± 0.3
fluoro,63.9 ± 0.4,+6.2 ± 0.4
trifluoromethoxy,65.1 ± 0.7,+5.7 ± 0.7